Easiest calculated reactions found for C=CC(C)Br, by partner (gas phase, electronic energies; relative to separate molecules; products in contact; machine-learned potential, ±0.6 kcal/mol)

- methylborane → CB[C@H](C)[C@@H](C)Br (barrier -2 kcal/mol, reaction energy -34 kcal/mol)
- dimethylborane → CB(C)CCC(C)Br (barrier 1 kcal/mol, reaction energy -34 kcal/mol)
- methyl azide → C[C@H](Br)[C@@H]1CN(C)N=N1 (barrier 18 kcal/mol, reaction energy -29 kcal/mol)
- hydrazine → C/C=C\C[NH2+]N.[Br-] (barrier 23 kcal/mol, reaction energy -14 kcal/mol)
- 1-methoxybutadiene → CO[C@H]1C=CC[C@H]([C@@H](C)Br)C1 (barrier 27 kcal/mol, reaction energy -40 kcal/mol)
- N,N-dimethylvinylamine → C/C(Br)=C\CC(C)N(C)C (barrier 37 kcal/mol, reaction energy -19 kcal/mol)
- methyl vinyl ether → COC(C)C/C=C(\C)Br (barrier 39 kcal/mol, reaction energy -23 kcal/mol)
- ethanol → CCO[C@H](C)[C@@H](C)Br (barrier 51 kcal/mol, reaction energy -19 kcal/mol)